Calculated reactions (gas phase, no zero-point energy; ±0.09 eV)

reactant: C/N=N/C(C(=S)[N:2]=S)[SH:1]
product: C/N=N/C(C(=S)[NH+:2]=S)[S-:1]
bonds: broken S1–H3; formed N2–H3
barrier: 0.86 eV

reactant: C/[N:1]=N/C(S)C(N=S)=[S:2]
product: C[N+:1]1=NC(S)/C(=N\[S-])[S:2]1
bonds: formed N1–S2
barrier: 0.87 eV